Lowest calculated barriers found (gas phase, electronic energies; products apart; closed-shell steps only)

C=CN1O[C@H]2O[C@H]21

| product | barrier (kcal/mol) | reaction energy (kcal/mol) | kind |
|---|---|---|---|
| C=C/N=C/OC=O | 20.7 ± 2.1 | -83.1 ± 0.5 |  |
| C=C/N=C\OC=O | 40.0 ± 0.5 | -83.0 ± 0.5 |  |
| C=CN1[CH-][O+]=CO1 | 43.7 ± 2.1 | 26.5 ± 2.1 | ring opening |
| C=CN1CO[C]O1 | 56.9 ± 0.5 | -15.0 ± 0.5 |  |


C[Si](C)(C)O/C=C/CF

| product | barrier (kcal/mol) | reaction energy (kcal/mol) | kind |
|---|---|---|---|
| C=C=CO[Si](C)(C)C.F | 77.7 ± 0.7 | 27.9 ± 0.6 | loss of hydrogen fluoride |
| C#CCF.C[Si](C)(C)O | 82.2 ± 0.6 | 31.6 ± 0.6 |  |